Easiest reactions found, calculated (gas phase, electronic energies; relative to separate molecules; products apart, ions in contact; machine-learned potential, ±0.5 kcal/mol)

**C#CCF.NN**

| product | barrier (kcal/mol) | reaction energy (kcal/mol) | kind |
|---|---|---|---|
| C=C=CNN.F | 21.7 | -14.8 |  |

**C#CCC(=O)O.[N-]=[N+]=N**

| product | barrier (kcal/mol) | reaction energy (kcal/mol) | kind |
|---|---|---|---|
| O=C(O)Cc1cnn[nH]1 | 21.3 | -67.7 | [3+2] cycloaddition |
| C=C(CC(=O)O)N=[N+]=[N-] | 24.6 | -36.3 | addition |
| [N-]=[N+]=N/C=C/CC(=O)O | 26.9 | -34.9 | addition |
| C#CCC1(O)N=NNO1 | 50.2 | 31.6 | [3+2] cycloaddition |

**C#C.[N-]=[N+]=N**

| product | barrier (kcal/mol) | reaction energy (kcal/mol) | kind |
|---|---|---|---|
| c1c[nH]nn1 | 20.5 | -66.0 | [3+2] cycloaddition |
| C=CN=[N+]=[N-] | 24.9 | -35.5 | addition |
| C1=CN1.N#N | 40.8 | -26.5 |  |
| [N-]=[N+]=CC=N | 56.1 | -44.1 |  |

**C#CCCl.[N-]=[N+]=N**

| product | barrier (kcal/mol) | reaction energy (kcal/mol) | kind |
|---|---|---|---|
| ClCc1cnn[nH]1 | 19.0 | -66.2 | [3+2] cycloaddition |
| ClCc1c[nH]nn1 | 19.3 | -67.2 | [3+2] cycloaddition |
| C=C(CCl)N=[N+]=[N-] | 23.4 | -36.6 | addition |
| [N-]=[N+]=N/C=C/CCl | 26.1 | -36.0 | addition |

**Br.C#CN(C)C**

| product | barrier (kcal/mol) | reaction energy (kcal/mol) | kind |
|---|---|---|---|
| C=C(Br)N(C)C | -0.9 | -36.6 | addition |
| C#CBr.CNC | 28.9 | 9.2 |  |
| C#CNC.CBr | 49.7 | -1.1 |  |

**Br.C#CCOC**

| product | barrier (kcal/mol) | reaction energy (kcal/mol) | kind |
|---|---|---|---|
| C=C(Br)COC | 35.6 | -33.9 | addition |
| COC/C=C/Br | 41.3 | -32.3 | addition |
| C#CCBr.CO | 43.5 | -3.6 |  |
| C#CCO.CBr | 51.0 | -6.0 |  |

**Br.C#CC(=O)OC**

| product | barrier (kcal/mol) | reaction energy (kcal/mol) | kind |
|---|---|---|---|
| COC(O)=C=CBr | 18.0 | 7.2 | addition |
| C#CC(O)(Br)OC | 21.3 | 6.1 | addition |
| C#CC(=O)Br.CO | 31.1 | 14.0 |  |
| C=C(Br)C(=O)OC | 43.4 | -35.1 | addition |

**Br.C#CCCl**

| product | barrier (kcal/mol) | reaction energy (kcal/mol) | kind |
|---|---|---|---|
| C=C(Br)CCl | 36.6 | -34.4 | addition |
| ClC/C=C/Br | 42.4 | -33.1 | addition |
| C#CCBr.Cl | 52.8 | -3.0 |  |

**Br.C#CB(O)O**

| product | barrier (kcal/mol) | reaction energy (kcal/mol) | kind |
|---|---|---|---|
| C=C(Br)B(O)O | 37.1 | -29.4 | addition |
| OB(O)/C=C\Br | 48.9 | -28.0 | addition |

**Br.C#CS(C)(=O)=O**

| product | barrier (kcal/mol) | reaction energy (kcal/mol) | kind |
|---|---|---|---|
| CS(=O)(O)=C=CBr | 14.1 | 9.8 | addition |
| CS(=O)(=O)/C=C/Br | 41.4 | -39.1 | addition |
| C=C(Br)S(C)(=O)=O | 41.8 | -38.1 | addition |

**Br.C#CC=C**

| product | barrier (kcal/mol) | reaction energy (kcal/mol) | kind |
|---|---|---|---|
| C=C=CCBr | 26.1 | -20.0 | addition |
| CC=C=CBr | 32.4 | -18.8 | addition |
| C=CC(=C)Br | 32.6 | -33.5 | addition |
| C#CC(C)Br | 34.8 | -18.4 | addition |
| C#CCCBr | 40.7 | -19.4 | addition |
| C=C/C=C/Br | 41.7 | -32.9 | addition |

**Br.C#CC(N)=O**

| product | barrier (kcal/mol) | reaction energy (kcal/mol) | kind |
|---|---|---|---|
| NC(O)=C=CBr | 9.7 | 2.0 | addition |
| C#CC(N)(O)Br | 14.1 | 5.5 | addition |
| C=C(Br)C(N)=O | 34.3 | -36.1 | addition |
| NC(=O)/C=C/Br | 42.1 | -35.6 | addition |
| C#CC(=[NH2+])O.[Br-] | 43.9 | -6.2 |  |